Isomers by computed energy, kcal/mol (gas phase, electronic energies; best shapes found; ±0.6 kcal/mol)

C/C=C1\[C]NCCO1  0
CC=C=C=NCCO  1
C=CC#CNCCO  2